Calculated reaction path (electronic energies, gas phase; from a machine-learned potential, ±1.4 kcal/mol)

CCN1CC(C)=C=C(O)S1 → CCN1CC(C)=CC(=O)S1 ([1,3] hydrogen shift)

Reactant (Å):
C 1.1 0.7 2.5
C 1.5 -0.3 1.4
N 0.4 -0.5 0.5
C 0.2 0.6 -0.5
C -1.1 0.3 -1.1
C -2.3 1.2 -0.8
C -1.2 -0.9 -1.8
C -0.2 -1.8 -1.7
O 0.1 -2.7 -2.7
S 0.7 -2.1 -0.3
H 0.3 0.3 3.0
H 0.9 1.7 2.1
H 2.0 0.8 3.2
H 1.8 -1.2 1.9
H 2.4 0.0 0.9
H 0.2 1.5 0.1
H 1.0 0.6 -1.3
H -2.1 2.2 -1.2
H -3.2 0.8 -1.1
H -2.3 1.3 0.3
H -0.5 -2.5 -3.5

Transition state (Å), 19.4 kcal/mol above it:
C 1.2 0.5 2.6
C 1.6 -0.3 1.5
N 0.5 -0.6 0.5
C 0.1 0.5 -0.3
C -1.1 0.2 -1.1
C -2.0 1.4 -1.4
C -1.3 -1.0 -1.7
C -0.3 -2.0 -1.5
O -0.4 -2.9 -2.4
S 1.1 -2.0 -0.4
H 0.3 0.1 3.1
H 0.9 1.5 2.3
H 2.0 0.7 3.3
H 2.0 -1.2 1.8
H 2.5 0.2 0.9
H -0.2 1.3 0.5
H 0.9 0.9 -0.9
H -1.4 2.2 -1.8
H -2.7 1.1 -2.2
H -2.5 1.7 -0.5
H -1.4 -2.2 -2.7

Product (Å), at -50.2 kcal/mol:
C 1.1 0.5 2.6
C 1.6 -0.3 1.5
N 0.6 -0.7 0.5
C 0.2 0.5 -0.3
C -1.0 0.2 -1.2
C -1.9 1.3 -1.5
C -1.2 -1.0 -1.7
C -0.2 -2.1 -1.6
O -0.2 -3.1 -2.3
S 1.2 -1.9 -0.5
H 0.2 0.1 3.1
H 0.8 1.5 2.3
H 1.9 0.7 3.4
H 2.0 -1.3 1.9
H 2.5 0.2 1.0
H -0.1 1.3 0.4
H 1.0 0.9 -0.9
H -1.4 2.2 -1.9
H -2.7 1.0 -2.2
H -2.4 1.6 -0.5
H -2.0 -1.3 -2.4

Bond lengths, start to saddle to product (Å; atoms in order): O9–H21 0.96, 1.21, 2.58; C7–H21 2.43, 1.57, 1.08


C=[N+]([O-])[O-].COCOCO → O=[N+]([O-])COCOCO.[CH3-] (substitution at oxygen)

Reactant (Å):
C -0.8 -0.1 -2.2
O -0.9 1.3 -1.9
C -0.5 1.6 -0.6
O -1.6 1.4 0.3
C -1.1 1.1 1.6
O 0.4 -0.5 -2.6
H -1.5 -0.2 -3.1
H -1.2 -0.7 -1.4
H -0.2 2.6 -0.6
H 0.3 0.9 -0.3
H -0.5 1.9 2.0
H -2.0 1.0 2.2
H -0.6 0.2 1.6
H 0.9 -0.8 -1.8
C 1.9 -1.7 1.8
N 1.3 -1.5 0.6
O 0.0 -1.7 0.5
O 1.9 -1.0 -0.4
H 2.9 -1.5 1.8
H 1.3 -2.2 2.6

Transition state (Å), 71.2 kcal/mol above it:
C 0.3 0.1 -2.1
O -0.1 1.2 -1.3
C 0.1 1.0 0.1
O -0.7 0.0 0.7
C -2.6 1.2 0.8
O 1.7 -0.1 -2.2
H -0.0 0.3 -3.1
H -0.2 -0.9 -1.7
H -0.1 2.0 0.5
H 1.2 0.8 0.2
H -2.5 1.6 -0.2
H -3.2 0.4 1.0
H -2.3 1.8 1.6
H 2.0 -0.6 -1.4
C 0.2 -1.5 1.0
N 1.6 -1.3 1.1
O 2.1 -0.8 2.2
O 2.3 -1.4 0.1
H -0.0 -2.1 0.2
H -0.3 -1.7 2.0

Product (Å), at 55.6 kcal/mol:
C 0.2 -0.1 -1.6
O -0.4 0.7 -0.5
C 0.2 0.5 0.7
O -0.3 -0.7 1.4
C -3.0 2.7 -0.8
O 1.5 0.1 -1.8
H -0.4 0.2 -2.5
H -0.0 -1.2 -1.4
H -0.1 1.3 1.3
H 1.3 0.4 0.7
H -2.2 2.1 -0.7
H -3.9 2.3 -1.2
H -3.0 3.7 -0.5
H 2.0 -0.6 -1.1
C 0.5 -1.9 1.3
N 1.9 -1.7 1.1
O 2.5 -1.1 2.1
O 2.4 -1.8 -0.1
H 0.1 -2.5 0.5
H 0.3 -2.4 2.2

Bond lengths, start to saddle to product (Å; atoms in order): O4–C5 1.41, 2.19, 4.90; O4–C15 4.89, 1.83, 1.43